Substituent effects on [R]CC(O)O (loss of water), calculated (electronic energies, gas phase; products apart; closed-shell steps only; lowest routes found; from a machine-learned potential, ±0.4 kcal/mol)

R = cyclobutyl: OC(O)CC1CCC1 → O.O/C=C/C1CCC1

barrier relative to R = H, reaction energy (kcal/mol)
- formyl  -14.0  14.2
- carbamoyl  -9.0  19.6
- trifluoromethyl  -3.1  18.6
- 4-(trifluoromethyl)phenyl  -1.2  17.5
- cyclopropyl  -0.7  19.1
- 2-furyl  -0.2  16.4
- H  0.0  19.9
- cyclobutyl  0.0  18.4
- oxiranyl  0.4  18.1
- difluoromethyl  0.5  20.1
- hydroxymethyl  1.4  20.1
- aminomethyl  3.6  22.6
- chloro  4.1  21.9
- trifluoromethoxy  4.6  22.4
(R = H: 71.0 kcal/mol)